Calculated reactions and barriers (gas phase, electronic energies; reactants and products apart; closed-shell steps only; machine-learned potential)

reactant: CC(O)(O)C=[NH:1].CP(Br)C[CH:3]=[CH2:2]
product: CP(Br)C[CH:3](/[N:1]=C/C(C)(O)O)[CH3:2]
bonds: broken N1–H4; formed N1–C3, H4–C2
barrier: 2.50 ± 0.04 eV
reaction energy: -1.00 ± 0.04 eV

reactant: CC(O)(O)C=[NH:1].CP(Br)C[CH:3]=[CH2:2]
product: CP(Br)C[CH2:3][CH2:2]/[N:1]=C/C(C)(O)O
bonds: broken N1–H4; formed N1–C2, H4–C3
barrier: 3.33 ± 0.04 eV
reaction energy: -0.87 ± 0.04 eV


reactant: CO[C:1](C=[NH:2])(CF)[CH2:3][OH:4]
product: CO/[C:1](=C\[NH2:2])CF.[CH2:3]=[O:4]
bonds: broken C1–C3, O4–H5; formed N2–H5
barrier: 1.69 ± 0.03 eV
reaction energy: 0.85 ± 0.03 eV

reactant: OC[C:3](C=[NH:4])(CF)[O:2][CH3:1]
product: OC/[C:3](=C\[NH2:4])CF.[CH2:1]=[O:2]
bonds: broken C1–H5, O2–C3; formed N4–H5
barrier: 2.21 ± 0.03 eV
reaction energy: 0.42 ± 0.03 eV

reactant: COC(CF)(C[OH:3])[CH:1]=[NH:2]
product: CO[C@@]1(CF)C[O:3][C@@H:1]1[NH2:2]
bonds: broken O3–H4; formed C1–O3, N2–H4
barrier: 2.35 ± 0.03 eV
reaction energy: 0.27 ± 0.03 eV

reactant: C[O:1][C:2](C=N)(CO)[CH2:3]F
product: C[OH:1].N=C/[C:2](CO)=[CH:3]\F
bonds: broken O1–C2, C3–H4; formed O1–H4
barrier: 3.08 ± 0.03 eV
reaction energy: 0.53 ± 0.03 eV

reactant: N=CC(CF)(C[OH:3])[O:2][CH3:1]
product: N=CC(CF)(C[O:3][CH3:1])[OH:2]
bonds: broken C1–O2, O3–H4; formed C1–O3, O2–H4
barrier: 3.52 ± 0.03 eV
reaction energy: -0.17 ± 0.03 eV

reactant: CO[C:1](C=N)(CF)[CH2:2][OH:3]
product: CO[CH:1](C=N)CF.[CH2:2]=[O:3]
bonds: broken C1–C2, O3–H4; formed C1–H4
barrier: 4.15 ± 0.03 eV
reaction energy: 0.95 ± 0.03 eV


reactant: BrC1=N[C:2](=[S:1])[CH2:3]1.C1CC([BH2:4])CO1
product: BrC(N=[C:2]=[S+:1][BH2-:4]C1CCOC1)=[CH2:3]
bonds: broken C2–C3; formed S1–B4
barrier: 0.92 ± 0.04 eV
reaction energy: -1.14 ± 0.04 eV

reactant: Br[C:2]1=NC(=[S:1])C1.C1CC([BH2:3])CO1
product: Br[C@@H:2]1CC([S:1][BH:3][C@H]2CCOC2)=N1
bonds: broken B3–H4; formed S1–B3, C2–H4
barrier: 1.10 ± 0.04 eV
reaction energy: -2.29 ± 0.04 eV

reactant: Br[C:2]1=NC(=[S:1])C1.C1CC([BH2:3])CO1
product: Br[C@H:2]1CC([S:1][BH:3][C@H]2CCOC2)=N1
bonds: broken B3–H4; formed S1–B3, C2–H4
barrier: 1.16 ± 0.04 eV
reaction energy: -2.29 ± 0.04 eV

reactant: BC1CCOC1.S=C1[CH2:1]C(Br)=[N:2]1
product: BC1CCOC1.S=C1[CH:1]=C(Br)[NH:2]1
bonds: broken C1–H3; formed N2–H3
barrier: 2.11 ± 0.04 eV
reaction energy: 0.31 ± 0.04 eV


reactant: CC1=[CH:4]CC[C:3]1(C)[O:2][CH2:1]C
product: CC1=[C:3](C)CC[CH2:4]1.C[CH:1]=[O:2]
bonds: broken C1–H5, O2–C3; formed C4–H5
barrier: 2.01 ± 0.02 eV
reaction energy: 0.27 ± 0.02 eV

reactant: CC[O:1][C:2]1([CH3:3])CCC=C1C
product: CC1=CCC[C:2]1=[CH2:3].CC[OH:1]
bonds: broken O1–C2, C3–H4; formed O1–H4
barrier: 2.76 ± 0.02 eV
reaction energy: 0.67 ± 0.02 eV

reactant: CC1=CCCC1(C)[O:3][CH2:2][CH3:1]
product: CC1=CCCC1(C)[OH:3].[CH2:1]=[CH2:2]
bonds: broken C1–H4, C2–O3; formed O3–H4
barrier: 3.14 ± 0.02 eV
reaction energy: 0.77 ± 0.02 eV

reactant: CC1=CCC[C:3]1(C)[O:2][CH2:1]C
product: CC1=CCC[CH:3]1C.C[CH:1]=[O:2]
bonds: broken C1–H4, O2–C3; formed C3–H4
barrier: 3.30 ± 0.09 eV
reaction energy: 0.35 ± 0.02 eV

reactant: CC1(OC[CH3:1])CC[CH:2]=[C:3]1C
product: C[C@]12CC[CH2:2][C@@:3]1(C)[CH2:1]CO2
bonds: broken C1–H4; formed C1–C3, C2–H4
barrier: 4.10 ± 0.02 eV
reaction energy: -0.68 ± 0.02 eV


reactant: C1OC[C:4](=[S:3])S1.NC/C([NH2:1])=[CH:2]\O
product: NCC(=[NH:1])[C@@H:2](O)[C@@:4]1([SH:3])COCS1
bonds: broken N1–H5; formed C2–C4, H5–S3
barrier: 0.52 ± 0.04 eV
reaction energy: -0.78 ± 0.04 eV

reactant: C1OC[C:3](=[S:2])S1.NC/C(N)=C\[OH:1]
product: NC/C(N)=C\[O:1][S:2][CH:3]1COCS1
bonds: broken O1–H4; formed O1–S2, H4–C3
barrier: 2.76 ± 0.04 eV
reaction energy: 0.22 ± 0.04 eV


reactant: CC[C:1](CO)([NH2:2])[O:3]N
product: CC[C:1](CO)=[NH:2].N[OH:3]
bonds: broken C1–O3, N2–H4; formed O3–H4
barrier: 2.16 ± 0.02 eV
reaction energy: 0.69 ± 0.02 eV

reactant: CC[C:1](N)([CH2:2]O)[O:3]N
product: CC/[C:1](N)=[CH:2]/O.N[OH:3]
bonds: broken C1–O3, C2–H4; formed O3–H4
barrier: 2.49 ± 0.03 eV
reaction energy: 0.80 ± 0.02 eV

reactant: CCC(ON)([NH2:1])[CH2:2]O
product: CCC(ON)([NH3+:1])[CH-:2]O
bonds: broken C2–H3; formed N1–H3
barrier: 3.30 ± 0.02 eV
reaction energy: 2.97 ± 0.02 eV

reactant: CC[C:1](N)(ON)[CH2:2][OH:3]
product: CC[CH:1](N)ON.[CH2:2]=[O:3]
bonds: broken C1–C2, O3–H4; formed C1–H4
barrier: 3.87 ± 0.02 eV
reaction energy: 0.94 ± 0.02 eV


reactant: Br[P:3](C(C1CC1)=[O:4])[CH2:2][CH3:1]
product: Br/[P:3]=C(\C1CC1)[OH:4].[CH2:1]=[CH2:2]
bonds: broken C1–H5, C2–P3; formed O4–H5
barrier: 2.33 ± 0.03 eV
reaction energy: 1.84 ± 0.03 eV

reactant: C[CH2:1][P:2](C(=O)C1CC1)[Br:3]
product: C/[CH:1]=[P:2]/C(=O)C1CC1.[BrH:3]
bonds: broken C1–H4, P2–Br3; formed Br3–H4
barrier: 2.70 ± 0.03 eV
reaction energy: 1.72 ± 0.03 eV

reactant: CCP(Br)C(=[O:1])[CH:2]1[CH2:3][CH2:4]1
product: CCP(Br)/C([OH:1])=[CH:2]/[CH:4]=[CH2:3]
bonds: broken C2–C3, C4–H5; formed O1–H5
barrier: 2.97 ± 0.03 eV
reaction energy: -0.03 ± 0.03 eV

reactant: CC[P:1](Br)[C:2](=O)[CH:3]1[CH2:4][CH2:5]1
product: CC[P:1](Br)[CH:3]=[C:2]=O.[CH2:4]=[CH2:5]
bonds: broken P1–C2, C3–C4, C3–C5; formed P1–C3
barrier: 3.10 ± 0.03 eV
reaction energy: 0.75 ± 0.03 eV

reactant: CCP(Br)C(=[O:1])[CH:2]1CC1
product: CCP(Br)C([OH:1])=[C:2]1CC1
bonds: broken C2–H3; formed O1–H3
barrier: 3.25 ± 0.03 eV
reaction energy: 0.90 ± 0.03 eV

reactant: CCP(Br)C(=O)[CH:1]1[CH2:2][CH2:3]1
product: CCP(Br)C(=O)[C:1](=[CH2:2])[CH3:3]
bonds: broken C1–H4, C2–C3; formed C3–H4
barrier: 3.33 ± 0.09 eV
reaction energy: -0.27 ± 0.03 eV


reactant: NO[C:1]#C[CH2:2][CH2:3]C=[O:4]
product: NO[C:1](=C=[CH2:2])[O:4]C=[CH2:3]
bonds: broken C2–C3; formed C1–O4
barrier: 1.90 ± 0.02 eV
reaction energy: 0.38 ± 0.02 eV